Addition, calculated (electronic energies, gas phase; relative to separate molecules; closed-shell steps only; machine-learned potential)

barrier, reaction energy in kJ/mol
C=C=CO.CBC>>CB(C)C/C=C/O  -4 ± 2  -202 ± 2
BC.C=C=CC(=C)C>>C=C(C)/C=C\CBC  -4 ± 2  -180 ± 2
BO.C=C=CCCl>>C=C(BO)CCCl  73 ± 2  -206 ± 2
C=C=CSC.Cl>>C=CC(Cl)SC  77 ± 2  -111 ± 2
C=C=CC1CO1.NN>>[CH2-]/C(=C\C1CO1)[NH2+]N  96 ± 2  76 ± 2
C=C=COC.C=CO>>C=CC(CC=O)OC  107 ± 1  -182 ± 1
C1=CCC=C1.C=C=COC(F)(F)F>>C/C(=C\OC(F)(F)F)C1C=CC=C1  122 ± 4  -179 ± 4
C=C=Cc1ccc(N)cc1.C=CO>>Nc1ccc(/C=C\CCC=O)cc1  122 ± 4  -170 ± 4
C=C=CCOC.N>>[CH2-]/C([NH3+])=C\COC  135 ± 2  116 ± 2
C=C=CS.Cl>>C/C(Cl)=C/S  138 ± 2  -145 ± 1
C=C(Br)CCS.NC=C=C=C=O>>C=C(Br)CCSC(=O)C#CCN  143 ± 4  -154 ± 4
CC(N)=C=O.Cc1c[nH]sc1=O>>CC(=N)C(=O)[C@H]1NSC(=O)[C@@H]1C  151 ± 4  -123 ± 4
C=C=CC#N.C=CO>>C#C[C@H](C#N)[C@@H](C)O  152 ± 2  -88 ± 2
C=C/C=C/OC.C=C=CCO>>C#C[C@H](CO)[C@@H](C)/C=C/OC  162 ± 2  -86 ± 2
C=C=CBr.C=CC(=C)OC>>C=CC(C)(CC#CBr)OC  178 ± 3  -57 ± 3
C=C(Cl)CCl.O=CCBr>>ClCC(Cl)CO/C=C/Br  185 ± 3  -31 ± 3
C#N.C=C=CF>>C=NCC#CF  194 ± 2  49 ± 2
C=C=CC1CCC1.Cl>>ClC/C=C\C1CCC1  197 ± 2  -117 ± 2
C=C=CC.c1c[nH]cn1>>C/C=C\CC1C=NC=N1  201 ± 3  -81 ± 3
C=C=CF.[SiH4]>>C/C([SiH3])=C\F  202 ± 8  -211 ± 1
C=C=CC(=C)C.c1cc[nH]c1>>C=C(C)/C=C(\C)C1C=CN=C1  205 ± 3  -70 ± 3
C=C=C.O=P(O)(O)O>>C#CCP(O)(O)(O)O  209 ± 2  86 ± 2
C=C=CBr.F>>FC/C=C/Br  221 ± 1  -98 ± 2
C=C=CCC(C)=O.CCO>>C=CC(CC(C)=O)OCC  234 ± 2  -119 ± 2
C#CCCC=S.C1OC2(CN2)P1>>S=CCC/C=C/N1CC12OCP2  331 ± 4  -147 ± 4